Computed activation energies (gas phase, no zero-point energy; relative to separate molecules; closed-shell steps only; from a machine-learned potential)

C/N=C1/C=CO1.C=CC(Br)=C=S
* C/N=C1\O[C@H]2C(=S)C(Br)=CC[C@@H]12, barrier 78 ± 4 kJ/mol  ([4+2] cycloaddition)
* C=C[C@]1(Br)[C]S[C@H]2/C(=N/C)O[C@H]21, barrier 121 ± 9 kJ/mol  ([3+2] cycloaddition)
* C=C[C@]1(Br)[C]S[C@@H]2/C(=N/C)O[C@@H]21, barrier 124 ± 9 kJ/mol  ([3+2] cycloaddition)

* * *

NC1=[O+]CC2=CC[B-]21Br
* C=C=CCB(Br)C(N)=O, barrier 45 ± 3 kJ/mol
* C=CC1=[B-](Br)C(N)=[O+]C1, barrier 108 ± 3 kJ/mol  (ring opening)

* * *

CC1=N/C(=N/O)C(Cl)=C=N1
* CC1=N/C(=N/[O-])C(Cl)C#[N+]1, barrier 111 ± 3 kJ/mol  ([1,4] hydrogen shift)

* * *

C=C(CC)C1=CCO1
* C=CC(=O)C(=C)CC, barrier 119 ± 1 kJ/mol  (ring opening)
* CCC1=C2OCC2C1, barrier 261 ± 1 kJ/mol  (ring closure (ring of 4))
* C#CC(=C)CC.C=O, barrier 335 ± 1 kJ/mol  (retro-[2+2] cycloaddition)
* CC/C(C)=C1/C=CO1, barrier 359 ± 2 kJ/mol  ([1,5] hydrogen shift)

* * *

C/C=C/C=N/C(C)C
* CC(C)N1C=CC1C, barrier 202 ± 2 kJ/mol  (ring closure (ring of 4))
* C=C/C=C\NC(C)C, barrier 288 ± 2 kJ/mol  ([1,5] hydrogen shift)
* C.C=C/N=C/C=C/C, barrier 332 ± 9 kJ/mol  (loss of methane)
* C/C=C/C#N.CCC, barrier 345 ± 9 kJ/mol

* * *

C[Si](C)(C)/C=C/C=N/C1CC1
* C[Si](C)(C)C=C=CNC1CC1, barrier 303 ± 3 kJ/mol  ([1,3] hydrogen shift)
* C=C(C)/N=C/C=C/[Si](C)(C)C, barrier 306 ± 9 kJ/mol